Calculated reaction energies (electronic energies, gas phase; products apart; ±0.6 kcal/mol)

**CC(CCN)OC(=O)Br**
  C=CCCN.O=C(O)Br   reaction energy 21.3 kcal/mol
  CC(O)CCNC(=O)Br   reaction energy -9.5 kcal/mol
  C/C=C\CN.O=C(O)Br   reaction energy 21.3 kcal/mol
  C=CC(C)OC(=O)Br.N   reaction energy 16.7 kcal/mol
  C=N.CC(C)OC(=O)Br   reaction energy 21.8 kcal/mol

* * *

**CS/C(Cl)=C1\C=CC1**
  C=CC=C=C(Cl)SC   reaction energy 5.2 kcal/mol
  ClC1(C2=CCC2)CS1   reaction energy -0.7 kcal/mol
  C=S.Cl/C=C1\C=CC1   reaction energy 28.9 kcal/mol
  CC1(C(=S)Cl)C=CC1   reaction energy -5.2 kcal/mol
  CSC(Cl)C1=CC=C1   reaction energy 37.6 kcal/mol

* * *

**CO[C@@H]1OP[C@@H]1S**
  CO/C=C\S.O=P   reaction energy 22.4 kcal/mol
  COC(C=S)PO   reaction energy -1.8 kcal/mol
  COC=O.P=CS   reaction energy 7.0 kcal/mol
  CO.O=CC1PS1   reaction energy 1.4 kcal/mol
  COPC(S)C=O   reaction energy -8.5 kcal/mol
  COC(=O)C(P)S   reaction energy -16.9 kcal/mol